Lowest calculated barriers found (electronic energies, gas phase; reactants and products apart; from a machine-learned potential)

product, reaction energy, barrier (eV)

C=C(C)[B-]1(CN)N[OH+]1
C=C(C)B(O)NCN	-4.09 ± 0.02	1.29 ± 0.09
C=C(C)NB(O)CN	-4.25 ± 0.02	1.47 ± 0.09

---

CC1(F)CC=C1CN
C=C/C(CN)=C(\C)F	-0.26 ± 0.02	1.53 ± 0.02  (ring opening)
C=C1CC=C1CN.F	0.75 ± 0.03	2.54 ± 0.02  (loss of hydrogen fluoride)
CC1=C(CN)C(F)C1	0.02 ± 0.02	2.55 ± 0.02  ([1,3] shift of a group)
CC1=CC=C1CN.F	2.15 ± 0.02	3.22 ± 0.02  (loss of hydrogen fluoride)
C=C1C=CC1(C)F.N	0.71 ± 0.02	3.57 ± 0.02  (loss of ammonia)

---

C=C1NSC1=O.C=C=C1CNS1
C=C=C1CN(C(=O)C(=C)NS)S1	-1.36 ± 0.04	0.26 ± 0.04
C=C(CC1=C([O-])SN1)C1=[S+]NC1	-0.22 ± 0.10	0.72 ± 0.04  (addition)
C=C1NSC1(O)C(=C)C1=CNS1	-0.84 ± 0.04	1.11 ± 0.04  (addition)
C#C[C@@]1([C@]2(C)NSC2=O)CNS1	-1.21 ± 0.04	1.13 ± 0.04  (addition)

---

O[C@@]12C[C@@H]1C=NC2=S
O=C1CC=CN=C1S	-0.90 ± 0.02	0.82 ± 0.02
C=C(O)/C=C\N=C=S	-0.55 ± 0.02	2.09 ± 0.09
CC1C=NC(=S)C1=O	-0.67 ± 0.02	2.65 ± 0.09

---

O=C(Cl)C1=NS1.O=C1CNS1
O=C1CN(C2(C(=O)Cl)NS2)S1	-1.38 ± 0.03	0.94 ± 0.03  (addition)
O=C1CN(C(O)(Cl)C2=NS2)S1	-0.54 ± 0.03	1.07 ± 0.03  (addition)
O=C(Cl)C1(OC2=CNS2)NS1	-0.03 ± 0.03	1.38 ± 0.04  (addition)
OC(Cl)(OC1=CNS1)C1=NS1	0.69 ± 0.03	1.80 ± 0.03  (addition)

---

CC1=NSCN1
CC1=N[SH+]C[N-]1	1.32 ± 0.02	2.35 ± 0.02  (hydrogen shift)
C=[NH+]/C(C)=N\[S-]	1.71 ± 0.02	2.41 ± 0.02  (ring opening)
C=C1NCSN1	0.85 ± 0.02	3.12 ± 0.02  ([1,3] hydrogen shift)
C=C1[N-]SC[NH2+]1	2.30 ± 0.02	3.44 ± 0.02  ([1,3] hydrogen shift)

---

CC(N)C#CO.N#COC1CN1
C[C@@H](N)C(=C=O)C(=N)O[C@H]1CN1	-2.77 ± 0.04	0.56 ± 0.04  (addition)

---

CC(Br)(C1=CO1)/C(O)=N/CN
C=NC(=O)C(C)(Br)C1=CO1.N	0.65 ± 0.03	0.84 ± 0.03  (loss of ammonia)

---

CCC(=O)OC(F)F
CCC(=O)F.O=CF	0.35 ± 0.02	2.03 ± 0.02
CCC=O.O=C(F)F	0.87 ± 0.02	2.97 ± 0.02
C/C=C(/O)OC(F)F	1.13 ± 0.02	3.31 ± 0.02  ([1,3] hydrogen shift)

---

C=NC(=S)[C@@]1(F)C2=C[C@H]21
F[C@@]12C=C[C@]13CN3C2=S	-0.79 ± 0.03	0.85 ± 0.03
FC1=C2[C@H]1[C@@H]2CN=C=S	-0.68 ± 0.03	1.18 ± 0.03  ([3,3] sigmatropic shift)

---

O=CC(=O)/C(=C\O)C(=O)OF
O=C/C(O)=C(/C=O)C(=O)OF	0.05 ± 0.03	0.19 ± 0.03  ([1,5] hydrogen shift)
O=CC(=O)[C@@]1(F)C(=O)O[C@H]1O	-2.67 ± 0.03	1.43 ± 0.10
O=CC(=O)[C@@]1([C@@H](O)F)OC1=O	-2.10 ± 0.03	1.63 ± 0.10

---

COC(=C=O)C(=O)C=S
COC1=C(C=S)OC1=O	0.23 ± 0.03	0.64 ± 0.03  (ring closure (ring of 4))
COC1=C2OC2SC1=O	1.39 ± 0.03	1.54 ± 0.03